Lowest calculated barriers found (gas phase, electronic energies; products apart; from a machine-learned potential, ±2 kJ/mol)

reaction, barrier, reaction energy (kJ/mol)
Cc1ccc(NC(=S)NC(F)F)cc1>>Cc1ccc([NH2+]/C([S-])=N/C(F)F)cc1,183,97
Cc1ccc(NC(=S)NC(F)F)cc1>>Cc1ccc(/N=C(\[S-])[NH2+]C(F)F)cc1,191,123
Cc1ccc(NC(=S)NC(F)F)cc1>>Cc1ccc(NC(=S)/N=C/F)cc1.F,227,67
CC(=O)NNC(N)=S>>C/C(O)=[NH+]/N=C(/N)[S-],66,36
CC(=O)NNC(N)=S>>C/C([O-])=N/[NH+]=C(/N)S,90,83
CC(=O)NNC(N)=S>>CC(=O)N/N=C(\N)S,148,36
CC(=O)NNC(N)=S>>CC(=O)NNC(=N)S,170,54
CC(=O)NNC(N)=S>>CC1(O)NNC(=N)S1,172,80
CC(=O)NNC(N)=S>>C/C(O)=N\NC(N)=S,176,24
CC(=O)NNC(N)=S>>CC(=O)N[NH2+]C(=N)[S-],199,100
CC(=O)NNC(N)=S>>C=C1NNC(N)(S)O1,239,145